Isomers by computed energy, kcal/mol (gas phase, no zero-point energy; best shapes found; from a machine-learned potential, ±0.8 kcal/mol)

CSC1CC(=O)NC(=O)NO1  0.0
CSC1CC(O)=NC(=O)NO1  13.7
CS[C@H]1C[C@](O)(N=C=O)NO1  18.2
CSC(CC(=O)N=C=O)ON  20.2
NOC1CC(O)=NC(=O)CS1  21.4